Computed barriers and reaction energies (gas phase, electronic energies; products apart; closed-shell steps only)

C=C(NC)/C(=N/[CH3:2])C(C)=[CH2:1]>>C=C(NC)C(N=[CH2:2])=C(C)[CH3:1]
broken C2-H3; formed C1-H3
Ea = 175 ± 3 kJ/mol, ΔE +9 ± 3 kJ/mol

C=C(NC)/[C:3](=N/[CH3:4])[C:2](C)=[CH2:1]>>C=C(NC)[C@@:3]1(N=[CH2:4])[CH2:1][C@H:2]1C
broken C4-H5; formed C1-C3, C2-H5
Ea = 275 ± 3 kJ/mol, ΔE +53 ± 3 kJ/mol

C=C(C)/C(=N\C)C(=[CH2:1])[NH:2]C>>C=C(C)C(=N\C)/C([CH3:1])=[N:2]\C
broken N2-H3; formed C1-H3
Ea = 295 ± 3 kJ/mol, ΔE +17 ± 3 kJ/mol

* * *

C/C(N=[CH2:1])=C1\C(=O)CC[CH2:2]1>>C/C(=N/[CH3:1])C1=[CH:2]CCC1=O
broken C2-H3; formed C1-H3
Ea = 133 ± 3 kJ/mol, ΔE -13 ± 3 kJ/mol

C/[C:2](N=[CH2:1])=C1/CCCC1=[O:3]>>C[C:2]1(C2=C([OH:3])CCC2)N=[CH:1]1
broken C1-H4; formed C1-C2, O3-H4
Ea = 313 ± 3 kJ/mol, ΔE +129 ± 3 kJ/mol

C=N/[C:1](C)=C1\CC[CH2:2][C:3]1=O>>C=N[C:1]1(C)C(=[C:3]=O)CC[CH2:2]1
broken C2-C3; formed C1-C2
Ea = 346 ± 9 kJ/mol, ΔE +43 ± 3 kJ/mol

C=N/[C:1](C)=C1/C(=O)[CH2:4][CH2:3][CH2:2]1>>C=N[CH:1](C)C(C(=O)[CH:4]=[CH2:3])=[CH2:2]
broken C2-C3, C4-H5; formed C1-H5
Ea = 381 ± 9 kJ/mol, ΔE +96 ± 3 kJ/mol

C=N/C(C)=C1\C[CH2:1][CH2:2][C:3]1=O>>C=N/C(C)=C(\C[CH:1]=[CH2:2])[CH:3]=O
broken C1-H4, C2-C3; formed C3-H4
Ea = 390 ± 3 kJ/mol, ΔE +101 ± 3 kJ/mol

* * *

C=C(C)CC(=[O:1])[O:2]/[N:3]=[CH:4]/CCO>>C=C(C)CC([OH:1])=[O:2].OCC[C:4]#[N:3]
broken O2-N3, C4-H5; formed O1-H5
Ea = 154 ± 4 kJ/mol, ΔE -149 ± 4 kJ/mol

C=C(C)[CH2:1][C:2](=O)[O:3]/N=C/CCO>>C=C(C)[CH:1]=[C:2]=O.OCC/C=N/[OH:3]
broken C1-H4, C2-O3; formed O3-H4
Ea = 301 ± 4 kJ/mol, ΔE +127 ± 4 kJ/mol

OCC/C=N/O[C:1](CC([CH3:3])=[CH2:4])=[O:2]>>OCC/C=N/O[C:1]1([OH:2])CC(=[CH2:3])[CH2:4]1
broken C3-H5; formed C1-C4, O2-H5
Ea = 301 ± 4 kJ/mol, ΔE +95 ± 4 kJ/mol

C=C(C)CC(=O)O/N=C/[CH2:1][CH2:2][OH:3]>>C=C(C)CC(=O)O/N=C/[CH3:1].[CH2:2]=[O:3]
broken C1-C2, O3-H4; formed C1-H4
Ea = 395 ± 4 kJ/mol, ΔE +75 ± 4 kJ/mol

* * *

FCCC[N:2]([CH3:1])[Cl:3]>>FCCC[N:2]=[CH2:1].[ClH:3]
broken C1-H4, N2-Cl3; formed Cl3-H4
Ea = 227 ± 9 kJ/mol, ΔE -36 ± 2 kJ/mol

C[N:1]([Cl:2])[CH2:3]CCF>>C/[N:1]=[CH:3]\CCF.[ClH:2]
broken N1-Cl2, C3-H4; formed Cl2-H4
Ea = 243 ± 9 kJ/mol, ΔE -29 ± 2 kJ/mol

C[N:1]([Cl:2])[CH2:3]CCF>>C[NH:1][CH:3](CCF)[Cl:2]
broken N1-Cl2, C3-H4; formed N1-H4, Cl2-C3
Ea = 257 ± 2 kJ/mol, ΔE -118 ± 2 kJ/mol

CN(Cl)C[CH2:1][CH2:2][F:3]>>CN(Cl)C[CH:1]=[CH2:2].[FH:3]
broken C1-H4, C2-F3; formed F3-H4
Ea = 263 ± 2 kJ/mol, ΔE +62 ± 2 kJ/mol

* * *

CC1=C[C@@H:1](C)[C@:2]1(F)CF>>CC(/C=[CH:1]\C)=[C:2](\F)CF
broken C1-C2
Ea = 153 ± 3 kJ/mol, ΔE -8 ± 3 kJ/mol

C[C@@H]1C=[C:1](C)[C@@:2]1(F)[CH2:3][F:4]>>CC1C=[C:1](C)[CH2:3][C:2]1(F)[F:4]
broken C1-C2, C3-F4; formed C1-C3, C2-F4
Ea = 325 ± 3 kJ/mol, ΔE -136 ± 3 kJ/mol

* * *

FC(F)(F)O[CH:2]([CH3:1])[F:3]>>FC(F)(F)O[CH:2]=[CH2:1].[FH:3]
broken C1-H4, C2-F3; formed F3-H4
Ea = 273 ± 2 kJ/mol, ΔE +89 ± 2 kJ/mol

FC(F)(F)[O:3][CH:2](F)[CH3:1]>>FC(F)(F)[OH:3].F[CH:2]=[CH2:1]
broken C1-H4, C2-O3; formed O3-H4
Ea = 279 ± 2 kJ/mol, ΔE +97 ± 2 kJ/mol

C[CH:1](F)[O:2][C:3](F)(F)[F:4]>>C[CH:1](F)[F:4].F[C:3](F)=[O:2]
broken C1-O2, C3-F4; formed C1-F4
Ea = 303 ± 2 kJ/mol, ΔE +36 ± 2 kJ/mol

C[CH:1]([F:2])[O:3][C:4](F)(F)F>>C[CH:1]=[O:3].F[C:4](F)(F)[F:2]
broken C1-F2, O3-C4; formed F2-C4
Ea = 425 ± 2 kJ/mol, ΔE +51 ± 2 kJ/mol